Calculated reactions and barriers (gas phase, electronic energies; reactants and products apart; closed-shell steps only)

ClCCC[c:1]1cc[cH:2]cc1.[BH3:3] → ClCCC[C@@H:1]1C=C[C@@H:2]([BH2:3])C=C1 (addition): broken B3–H4; formed C1–H4, C2–B3; ΔE = 3.8 ± 0.8 kcal/mol, Ea = 37.3 ± 0.8 kcal/mol

ClCCCc1c[cH:1]cc[cH:2]1.[BH3:3] → ClCCCC1=C[CH2:1]C=C[CH:2]1[BH2:3] (addition): broken B3–H4; formed C1–H4, C2–B3; ΔE = 0.5 ± 0.8 kcal/mol, Ea = 37.5 ± 0.8 kcal/mol

* * *

CN(C)[CH:2]([CH3:1])[Cl:3].F[B:4](F)F → C[N+](C)=[CH:2][CH2:1][B-:4](F)(F)F.[ClH:3] (exchange): broken C1–H5, C2–Cl3; formed C1–B4, Cl3–H5; ΔE = 12.8 ± 0.7 kcal/mol, Ea = 63.7 ± 0.7 kcal/mol

* * *

CC(C(C)Cl)=[CH2:1].F[B:2](F)[F:3] → C/C(C(C)Cl)=[CH:1]/[B:2](F)F.[FH:3] (exchange): broken C1–H4, B2–F3; formed C1–B2, H4–F3; ΔE = 31.1 ± 0.7 kcal/mol, Ea = 53.1 ± 0.7 kcal/mol

C=C(C)[CH:1](C)Cl.F[B:2](F)[F:3] → C=C(C)[C:1](C)(Cl)[B:2](F)F.[FH:3] (exchange): broken C1–H4, B2–F3; formed C1–B2, H4–F3; ΔE = 35.3 ± 0.7 kcal/mol, Ea = 68.3 ± 0.7 kcal/mol

* * *

ClCC[SiH3:1].F[B:2](F)[F:3] → ClCC[SiH2:1][F:3].F[BH:2]F (exchange): broken Si1–H4, B2–F3; formed Si1–F3, H4–B2; ΔE = -0.2 ± 0.6 kcal/mol, Ea = 23.9 ± 0.6 kcal/mol

ClC[CH2:1][SiH3:2].F[B:3](F)[F:4] → F[B:3](F)[CH2:1]CCl.[SiH3:2][F:4] (exchange): broken C1–Si2, B3–F4; formed C1–B3, Si2–F4; ΔE = -1.1 ± 0.6 kcal/mol, Ea = 44.3 ± 0.6 kcal/mol

* * *

COC[CH:1](C)[Cl:2].F[B:3](F)[F:4] → COC[CH:1](C)[F:4].F[B:3](F)[Cl:2] (exchange): broken C1–Cl2, B3–F4; formed C1–F4, Cl2–B3; ΔE = 20.5 ± 0.7 kcal/mol, Ea = 46.5 ± 0.8 kcal/mol

COCC(Cl)[CH3:1].F[B:2](F)[F:3] → COCC(Cl)[CH2:1][F:3].F[BH:2]F (exchange): broken C1–H4, B2–F3; formed C1–F3, H4–B2; ΔE = 54.5 ± 0.7 kcal/mol, Ea = 100.4 ± 0.8 kcal/mol

* * *

FC(F)(F)[O:3][CH2:1][CH2:2]Cl.F[B:4](F)[F:5] → Cl[CH:2]([CH3:1])[F:5].FC(F)(F)[O:3][B:4](F)F (exchange): broken C1–O3, C2–H6, B4–F5; formed C1–H6, C2–F5, O3–B4; ΔE = 12.7 ± 0.8 kcal/mol, Ea = 51.0 ± 0.8 kcal/mol

FC(F)(F)[O:2][CH2:1]CCl.F[B:3](F)[F:4] → ClC[CH2:1][F:4].FC(F)(F)[O:2][B:3](F)F (exchange): broken C1–O2, B3–F4; formed C1–F4, O2–B3; ΔE = 17.1 ± 0.8 kcal/mol, Ea = 51.3 ± 0.9 kcal/mol

FC(F)(F)O[CH2:1]CCl.F[B:2](F)[F:3] → FC(F)(F)O[CH:1](CCl)[B:2](F)F.[FH:3] (exchange): broken C1–H4, B2–F3; formed C1–B2, H4–F3; ΔE = 35.7 ± 0.8 kcal/mol, Ea = 86.0 ± 0.8 kcal/mol

* * *

F[B:4](F)[F:5].OCC[CH2:1][CH2:2][Cl:3] → F[B:4](F)[Cl:3].OCC[CH:1]=[CH2:2].[FH:5] (loss of hydrogen fluoride): broken C1–H6, C2–Cl3, B4–F5; formed Cl3–B4, H6–F5; ΔE = 33.5 ± 0.7 kcal/mol, Ea = 48.3 ± 0.8 kcal/mol

F[B:2](F)[F:3].OCC[CH2:1]CCl → OCC[CH:1](CCl)[B:2](F)F.[FH:3] (exchange): broken C1–H4, B2–F3; formed C1–B2, H4–F3; ΔE = 32.3 ± 0.7 kcal/mol, Ea = 65.6 ± 0.7 kcal/mol

* * *

C[CH:1](Br)[Cl:2].F[B:3](F)[F:4] → C[CH:1](Br)[F:4].F[B:3](F)[Cl:2] (exchange): broken C1–Cl2, B3–F4; formed C1–F4, Cl2–B3; ΔE = 17.6 ± 0.6 kcal/mol, Ea = 47.5 ± 0.7 kcal/mol

C[CH:1](Cl)[Br:2].F[B:3](F)[F:4] → C[CH:1](Cl)[F:4].F[B:3](F)[Br:2] (exchange): broken C1–Br2, B3–F4; formed C1–F4, Br2–B3; ΔE = 21.3 ± 0.6 kcal/mol, Ea = 49.3 ± 0.8 kcal/mol

ClC(Br)[CH3:1].F[B:2](F)[F:3] → F[B:2](F)[CH2:1]C(Cl)Br.[FH:3] (exchange): broken C1–H4, B2–F3; formed C1–B2, H4–F3; ΔE = 32.3 ± 0.6 kcal/mol, Ea = 65.5 ± 0.6 kcal/mol

* * *

F[B:2](F)[F:3].OC(Cl)[CH3:1] → OC(Cl)[CH2:1][B:2](F)F.[FH:3] (exchange): broken C1–H4, B2–F3; formed C1–B2, H4–F3; ΔE = 31.8 ± 0.6 kcal/mol, Ea = 61.2 ± 0.6 kcal/mol

* * *

C[Si](C)(C)C[CH2:1][Cl:2].F[B:3](F)[F:4] → C[Si](C)(C)C[CH2:1][F:4].F[B:3](F)[Cl:2] (exchange): broken C1–Cl2, B3–F4; formed C1–F4, Cl2–B3; ΔE = 20.9 ± 0.8 kcal/mol, Ea = 35.5 ± 0.8 kcal/mol

* * *

C1=[CH:2]C[CH:3]=C1.FC(F)(F)OC[CH2:1]Cl → FC(F)(F)OC[C@@H:1](Cl)[C@@H:3]1C=C[CH2:2]C1 (addition): broken C1–H4; formed C1–C3, H4–C2; ΔE = -21.4 ± 0.9 kcal/mol, Ea = 51.2 ± 0.9 kcal/mol

C1=[CH:2]C[CH:3]=C1.FC(F)(F)O[CH2:1]CCl → FC(F)(F)O[C@@H:1](CCl)[C@H:3]1C=C[CH2:2]C1 (addition): broken C1–H4; formed C1–C3, H4–C2; ΔE = -20.4 ± 0.9 kcal/mol, Ea = 56.6 ± 2.2 kcal/mol

C1=[CH:2]C[CH:3]=C1.FC(F)(F)O[CH2:1]CCl → FC(F)(F)O[C@H:1](CCl)[C@H:3]1C=C[CH2:2]C1 (addition): broken C1–H4; formed C1–C3, H4–C2; ΔE = -22.0 ± 0.9 kcal/mol, Ea = 57.6 ± 0.9 kcal/mol

* * *

C1=[CH:2]C[CH:3]=C1.ClCC[SiH3:1] → ClCC[SiH2:1][CH:2]1C=C[CH2:3]C1 (addition): broken Si1–H4; formed Si1–C2, H4–C3; ΔE = -25.9 ± 0.6 kcal/mol, Ea = 28.4 ± 0.7 kcal/mol

C1=C[CH:3]=[CH:2]C1.ClCC[SiH3:1] → ClCC[SiH2:1][CH:2]1CC=C[CH2:3]1 (addition): broken Si1–H4; formed Si1–C2, H4–C3; ΔE = -25.2 ± 0.6 kcal/mol, Ea = 51.5 ± 0.6 kcal/mol

C1=[CH:2]C[CH:3]=C1.[SiH3]C[CH2:1]Cl → [SiH3]C[C@@H:1](Cl)[C@@H:2]1C=C[CH2:3]C1 (addition): broken C1–H4; formed C1–C2, H4–C3; ΔE = -21.3 ± 0.6 kcal/mol, Ea = 52.2 ± 2.1 kcal/mol

C1=[CH:2]C[CH:3]=C1.[SiH3][CH2:1]CCl → [SiH3][C@H:1](CCl)[C@@H:2]1C=C[CH2:3]C1 (addition): broken C1–H4; formed C1–C2, H4–C3; ΔE = -17.5 ± 0.6 kcal/mol, Ea = 54.5 ± 2.1 kcal/mol

C1=[CH:2]C[CH:3]=C1.[SiH3][CH2:1]CCl → [SiH3][C@H:1](CCl)[C@H:2]1C=C[CH2:3]C1 (addition): broken C1–H4; formed C1–C2, H4–C3; ΔE = -17.1 ± 0.6 kcal/mol, Ea = 54.7 ± 0.6 kcal/mol

C1=C[CH:4]=[CH:3]C1.[SiH3]C[CH2:1][Cl:2] → [SiH3]C[CH2:1][C@@H:3]1CC=C[C@@H:4]1[Cl:2] (two become one): broken C1–Cl2; formed C1–C3, Cl2–C4; ΔE = -20.6 ± 0.6 kcal/mol, Ea = 58.2 ± 0.7 kcal/mol